Calculated reaction energies (gas phase, no zero-point energy; relative to separate molecules; products apart, ions in contact; machine-learned potential)

{
  "reactant": "O[C@H]1[C@@H](S)[C@H]1Cl.SC1=C2C=C[C]N2S1",
  "reactions_kcal_mol": [
    {
      "product": "O[C@H]1[C@@H]([S-])[C@H]1Cl.[SH+]=C1SN2[C]CC=C12",
      "reaction_energy": 23.4,
      "error": 2.3,
      "type": "hydrogen transfer between molecules"
    },
    {
      "product": "O[C@@H]1[C@H](Cl)[C@@H]1S[C@@]1(S)SN2[C]C=C[C@@H]21",
      "reaction_energy": -25.5,
      "error": 1.0,
      "type": "addition"
    },
    {
      "product": "SC1=C2C[C@H](O[C@H]3[C@@H](S)[C@H]3Cl)[C]N2S1",
      "reaction_energy": -16.7,
      "error": 1.0,
      "type": "addition"
    },
    {
      "product": "S[C@H]1[C@@H](Cl)[C@H]1O[C@@]1(S)SN2[C]CC=C21",
      "reaction_energy": -17.5,
      "error": 1.0,
      "type": "addition"
    }
  ]
}

* * *

{
  "reactant": "C/C=C/N(C)C#CCl",
  "reactions_kcal_mol": [
    {
      "product": "CC1C=[N+](C)[C-]=C1Cl",
      "reaction_energy": -0.7,
      "error": 0.6,
      "type": "ring closure (ring of 5)"
    },
    {
      "product": "C=[N+](/[C-]=C/Cl)/C=C/C",
      "reaction_energy": 17.1,
      "error": 0.6,
      "type": "[1,4] hydrogen shift"
    },
    {
      "product": "C=CC1/C(=C/Cl)N1C",
      "reaction_energy": -5.6,
      "error": 0.6
    },
    {
      "product": "C/C=C\\C(Cl)=C=NC",
      "reaction_energy": -21.9,
      "error": 0.6,
      "type": "[1,3] shift of a group"
    }
  ]
}

* * *

{
  "reactant": "CC1=C(S)OCN1",
  "reactions_kcal_mol": [
    {
      "product": "C=[NH+]/C(C)=C(\\[O-])S",
      "reaction_energy": 1.7,
      "error": 0.5,
      "type": "ring opening"
    },
    {
      "product": "CC(=C=S)NCO",
      "reaction_energy": 12.2,
      "error": 0.5
    },
    {
      "product": "C[C@]12NCO[C@H]1S2",
      "reaction_energy": -2.6,
      "error": 0.5
    },
    {
      "product": "C=C1NCOC1=S.[H][H]",
      "reaction_energy": 21.4,
      "error": 0.5,
      "type": "loss of hydrogen"
    }
  ]
}

* * *

{
  "reactant": "CSSC(C)=S",
  "reactions_kcal_mol": [
    {
      "product": "C=S.CC(=S)S",
      "reaction_energy": 31.9,
      "error": 0.4
    },
    {
      "product": "C=C(S)SSC",
      "reaction_energy": 8.5,
      "error": 0.4,
      "type": "[1,3] hydrogen shift"
    },
    {
      "product": "CC1(S)CSS1",
      "reaction_energy": 6.3,
      "error": 0.5
    }
  ]
}